Lowest calculated barriers found (gas phase, electronic energies; reactants and products apart; closed-shell steps only; machine-learned potential)

From C/C=C(\CC)C(F)(Cl)CS
1. C=S.CCC(CC)=C(F)Cl; barrier 200 ± 3 kJ/mol, energy change 131 ± 3 kJ/mol
2. CC[C@@H]1[C@@H](C)SC[C@]1(F)Cl; barrier 238 ± 9 kJ/mol, energy change -78 ± 3 kJ/mol
3. CC[C@@H]1[C@@H](C)SC[C@@]1(F)Cl; barrier 248 ± 9 kJ/mol, energy change -77 ± 3 kJ/mol


From CN(S)/C(C=O)=C/F
1. C[N+](=S)/C(=C/[O-])CF; barrier 135 ± 2 kJ/mol, energy change -6 ± 2 kJ/mol  ([1,4] hydrogen shift)
2. C[N+](=S)/C(=C\[O-])CF; barrier 227 ± 2 kJ/mol, energy change -19 ± 2 kJ/mol  ([1,4] hydrogen shift)
3. CN(S)C1=COC1F; barrier 243 ± 3 kJ/mol, energy change 87 ± 2 kJ/mol  (ring closure (ring of 4))


From C#CBOCOC=C1CC1
1. C#CB1OCOC1C1CC1; barrier 95 ± 3 kJ/mol, energy change -147 ± 3 kJ/mol
2. C#CBOCOC#CCC; barrier 348 ± 9 kJ/mol, energy change 10 ± 3 kJ/mol


From CNSC.NCCNN
1. CN.CSC(N)CNN; barrier 298 ± 3 kJ/mol, energy change -44 ± 3 kJ/mol